Easiest reactions found, calculated (gas phase, no zero-point energy; products apart; closed-shell steps only; machine-learned potential, ±0.6 kcal/mol)

Reactant: CC(=O)c1occc1C
Product: C=C1C=COC1C(C)=O
Reaction energy: +19.3 kcal/mol
Barrier: 97.2 kcal/mol


Reactant: CC(C)(C)C1=C2[CH-][NH+]21
Product: C#CC(=N)C(C)(C)C
Reaction energy: -95.0 kcal/mol
Barrier: 8.5 kcal/mol

Reactant: CC(C)(C)C1=C2[CH-][NH+]21
Product: CC(C)(C)C#CC=N
Reaction energy: -94.5 kcal/mol
Barrier: 8.5 kcal/mol

Reactant: CC(C)(C)C1=C2[CH-][NH+]21
Product: CC1(C)CC12[C-]1C[NH+]12
Reaction energy: -20.1 kcal/mol
Barrier: 35.2 kcal/mol


Reactant: O=C(CCl)CCO
Product: C=C(O)CCl.C=O
Reaction energy: +29.9 kcal/mol
Barrier: 40.4 kcal/mol

Reactant: O=C(CCl)CCO
Product: Cl.O=C1CCOC1
Reaction energy: +9.8 kcal/mol
Barrier: 62.7 kcal/mol

Reactant: O=C(CCl)CCO
Product: OCC/C(O)=C\Cl
Reaction energy: +9.5 kcal/mol
Barrier: 67.7 kcal/mol

Reactant: O=C(CCl)CCO
Product: OC/C=C(\O)CCl
Reaction energy: +8.3 kcal/mol
Barrier: 73.0 kcal/mol

Reactant: O=C(CCl)CCO
Product: CCl.O=C1CCO1
Reaction energy: +11.8 kcal/mol
Barrier: 82.8 kcal/mol

Reactant: O=C(CCl)CCO
Product: C=O.CC(=O)CCl
Reaction energy: +19.8 kcal/mol
Barrier: 93.8 kcal/mol


Reactant: C[C@@H](O)O[C@](C)(N)O
Product: CC(N)=O.CC=O.O
Reaction energy: +9.5 kcal/mol
Barrier: 33.9 kcal/mol

Reactant: C[C@@H](O)O[C@](C)(N)O
Product: CC(=O)OC(C)O.N
Reaction energy: -4.8 kcal/mol
Barrier: 35.3 kcal/mol

Reactant: C[C@@H](O)O[C@](C)(N)O
Product: CC(N)(O)O.CC=O
Reaction energy: +12.7 kcal/mol
Barrier: 47.1 kcal/mol

Reactant: C[C@@H](O)O[C@](C)(N)O
Product: CC(=N)O.CC(O)O
Reaction energy: +9.3 kcal/mol
Barrier: 49.7 kcal/mol

Reactant: C[C@@H](O)O[C@](C)(N)O
Product: CC(=N)OC(C)O.O
Reaction energy: +5.1 kcal/mol
Barrier: 53.0 kcal/mol